Calculated reaction energies (gas phase, electronic energies; reactants and products apart; closed-shell steps only; machine-learned potential)

C#C/C(O)=C(\C=C)CC

| product | reaction energy (kJ/mol) |
|---|---|
| CCC1=CCC=C=C1O | 18 ± 2 |

* * *

CC(O)(Br)CO.CC(S)=C=C=O

| product | reaction energy (kJ/mol) |
|---|---|
| C/C(S)=C/C(=O)Br.CC(=O)CO | -104 ± 4 |
| C/C(S)=C/C(=O)[C@H](O)[C@@](C)(O)Br | -170 ± 4 |
| C/C(S)=C(/C=O)[C@H](O)[C@](C)(O)Br | -138 ± 4 |

* * *

C=C1N(C)C(C)C1(C)C

| product | reaction energy (kJ/mol) |
|---|---|
| C=NC(=C)C(C)(C)CC | -13 ± 3 |
| C#CC(C)(C)C(C)NC | 71 ± 3 |

* * *

C=P(C)(C)C.N=CCO

| product | reaction energy (kJ/mol) |
|---|---|
| CP(C)(C)(C)OCC=N | -77 ± 3 |
| CP(C)(C)(C)/N=C/CO | -26 ± 3 |
| CP(C)(C)(C)N/C=C/O | -18 ± 3 |

* * *

C=P.CC#CC=N

| product | reaction energy (kJ/mol) |
|---|---|
| CC1=C=CNPC1 | -131 ± 2 |
| C=C=C(C=N)PC | -134 ± 2 |
| CPC(C)=C=C=N | -104 ± 2 |
| C=C=C(C=N)CP | -111 ± 2 |
| CC(=C=C=N)CP | -83 ± 2 |
| CC#C/C=N\PC | -138 ± 2 |

* * *

CC(=O)O.N=CCCO

| product | reaction energy (kJ/mol) |
|---|---|
| CC(=O)OC(N)CCO | -51 ± 3 |
| C=C(O)OC(N)CCO | 68 ± 3 |
| CC(O)(O)/N=C\CCO | 28 ± 3 |
| CC(=O)OCCC=N.O | -2 ± 3 |